Calculated reaction path (gas phase, electronic energies; ±0.6 kcal/mol)

O=C1C[C@H]2C[C@]1(Cl)O2 → C=CCC(=O)C(=O)Cl

Start (Å)
O -2.0 -0.1 1.5
C -1.0 0.1 0.8
C 0.4 0.7 1.1
C 1.0 0.5 -0.3
C 0.6 -0.9 -0.7
C -0.8 -0.2 -0.7
Cl -2.1 -0.8 -1.6
O -0.2 1.0 -1.1
H 0.9 0.1 1.9
H 0.3 1.7 1.4
H 1.9 1.0 -0.5
H 0.8 -1.7 0.0
H 0.9 -1.2 -1.7

Saddle point (Å), 38.8 kcal/mol above the start
O -2.0 0.3 1.3
C -1.0 0.2 0.7
C 0.5 0.6 1.2
C 1.2 0.4 -0.1
C 0.7 -0.8 -0.7
C -0.8 -0.1 -0.8
Cl -2.1 -1.1 -1.5
O -0.6 1.0 -1.4
H 0.7 -0.2 1.9
H 0.5 1.5 1.7
H 1.8 1.1 -0.5
H 0.7 -1.7 -0.1
H 1.0 -1.0 -1.7

Product (Å), -15.1 kcal/mol from the start
O -1.9 -0.8 1.0
C -1.2 0.1 0.4
C 0.2 0.4 0.8
C 1.2 -0.0 -0.3
C 2.0 -1.1 -0.1
C -1.8 0.8 -0.8
Cl -3.3 0.3 -1.3
O -1.2 1.7 -1.3
H 0.4 -0.1 1.8
H 0.3 1.5 0.9
H 1.2 0.5 -1.2
H 2.0 -1.7 0.8
H 2.7 -1.4 -0.9

Changing bonds at start, saddle and product (Å; atoms numbered as listed): C4–O8 1.47, 2.28, 3.13; C5–C6 1.53, 1.62, 4.26